Loss of ammonia, calculated (gas phase, no zero-point energy; products apart; closed-shell steps only; ±3 kJ/mol)

(barrier, reaction energy; kJ/mol)
- NC(O)(C=O)C(O)=S → N.O=CC(=O)C(O)=S: 163, 80
- NC1(O)C=C=CCC1 → N.O=C1C=C=CCC1: 166, 22
- C=CCC(C)(N)N → C=CCC(C)=N.N: 238, 48
- NOC1COC=C1Cl → N.O=C1COC=C1Cl: 286, -168
- C[C@H](CCN)[C@H](O)Cl → C=C[C@@H](C)[C@H](O)Cl.N: 294, 55
- CC1(C)CN=C(F)C(C)(N)C1 → CC1=CC(C)(C)CN=C1F.N: 303, 51
- CCC(CN)C(O)(O)O → C=C(CC)C(O)(O)O.N: 303, 85
- C#CC(C)(N=C)C(C)(C)N → C#CC(C)(N=C)C(=C)C.N: 304, 78
- NOCN(N)C(O)=C=CS → N.NN(C=O)C(O)=C=CS: 306, -173
- CC[C@](F)(C[C@@H](N)S)ONC → CCC(F)(/C=C/S)ONC.N: 312, 73
- C[C@H]1C[SiH2]C[C@@H](N)[C@@H]1N → CC1=CC(N)C[SiH2]C1.N: 329, 62
- CC1(C)CN=C(F)C(C)(N)C1 → C=C1CC(C)(C)CN=C1F.N: 335, 57